Computed reactions and their energies (gas phase, no zero-point energy; products apart, ions in contact; closed-shell steps only; machine-learned potential)

Start: CCOC(=S)C(C)(O)CN
* C=C.CC(O)(CN)C(=O)S, ΔE +0.74 ± 0.03 eV  (loss of ethylene)
* CC(O)(C=S)CN.CC=O, ΔE +0.98 ± 0.03 eV  (loss of acetaldehyde)
* C.CCOC(=S)C(=O)CN, ΔE +0.72 ± 0.03 eV  (loss of methane)
* CCOC(=S)C(C)=O.CN, ΔE +0.95 ± 0.03 eV  (loss of methylamine)


Start: CC(C)(F)/C(=N\O)OP
* CC(C)=C(N=O)OP.F, ΔE +1.11 ± 0.03 eV  (loss of hydrogen fluoride)
* C.C/C(F)=C(\N=O)OP, ΔE +1.58 ± 0.03 eV  (loss of methane)


Start: CCC[C+](C)C
* C[CH+]CC(C)C, ΔE +0.43 ± 0.01 eV  ([1,3] hydrogen shift)
* CC[C+](C)CC, ΔE 0.00 ± 0.01 eV
* C[CH+]CCCC, ΔE +0.51 ± 0.01 eV
* C=C.C[C+](C)C, ΔE +0.98 ± 0.01 eV  (loss of ethylene)


Start: O=C1C=C(S)CO1
* O=C1CC(=S)CO1, ΔE +0.15 ± 0.02 eV
* O=C=CC(S)C=O, ΔE +1.14 ± 0.02 eV
* COC(=O)C=C=S, ΔE +0.84 ± 0.02 eV
* O=C=CC(=S)C=O.[H][H], ΔE +2.08 ± 0.02 eV  (loss of hydrogen)
* O=C=C/C(S)=C\O, ΔE +1.35 ± 0.02 eV
* OC1=C=C(S)CO1, ΔE +2.42 ± 0.02 eV  ([1,3] hydrogen shift)


Start: C=C(N)CCC(O)S
* C=C(N)CCC=S.O, ΔE +0.61 ± 0.02 eV  (loss of water)
* C[C@@]1(N)CC[C@@H](S)O1, ΔE -0.49 ± 0.02 eV
* C[C@@]1(N)CC[C@H](S)O1, ΔE -0.59 ± 0.02 eV
* C=C(N)CCC=O.S, ΔE +0.48 ± 0.02 eV  (loss of hydrogen sulfide)
* C=C(N)C/C=C\O.S, ΔE +0.90 ± 0.02 eV  (loss of hydrogen sulfide)
* N[C@@H]1CC[C@H](S)OC1, ΔE -0.23 ± 0.02 eV


Start: CC1(C)C=NOC1=O
* C#N.CC1(C)OC1=O, ΔE +0.59 ± 0.02 eV  (loss of hydrogen cyanide)
* CC(=O)/C(C)=C\N=O, ΔE +1.70 ± 0.02 eV
* [C-]#[N+]OC(=O)C(C)C, ΔE +1.94 ± 0.03 eV


Start: Nc1ccc(C(F)Cl)cc1
* N=C1C=CC(C(F)Cl)=CC1, ΔE +1.18 ± 0.03 eV  (hydrogen shift)
* F[C@@H](Cl)C1=C[C@@H]2N[C@@H]2C=C1, ΔE +1.91 ± 0.03 eV
* NC1=CC/C(=C(/F)Cl)C=C1, ΔE +1.37 ± 0.03 eV  (hydrogen shift)
* N=C1C=CC(C(F)Cl)C=C1, ΔE +1.15 ± 0.03 eV  ([1,5] hydrogen shift)


Start: CCN(CO)N(CCl)SC
* CC/[N+](CO)=N/CCl.C[S-], ΔE +1.15 ± 0.03 eV  (dissociation)
* C=O.CCNN(CCl)SC, ΔE +0.79 ± 0.03 eV  (loss of formaldehyde)
* CCN(CO)/N=C/Cl.CS, ΔE +0.40 ± 0.03 eV  (loss of methanethiol)
* CC[NH+](CO)N([CH-]Cl)SC, ΔE +2.66 ± 0.03 eV  ([1,3] hydrogen shift)
* C=NSC.CCN(Cl)CO, ΔE +0.90 ± 0.03 eV